Calculated start, saddle point and product (gas phase, no zero-point energy; ±0.6 kcal/mol)

COC1CN(N)CO1 → COC1CN([NH3+])[CH-]O1 ([1,3] hydrogen shift)

Reactant (Å):
C 0.0 0.3 2.8
O 0.8 0.3 1.6
C 0.1 -0.4 0.5
C 1.0 -0.4 -0.7
N 0.2 0.3 -1.7
N -0.6 -0.6 -2.5
C -0.7 1.1 -0.9
O -1.1 0.2 0.1
H -0.1 -0.8 3.1
H -0.9 0.8 2.7
H 0.6 0.8 3.5
H -0.2 -1.4 0.9
H 1.9 0.2 -0.5
H 1.3 -1.3 -1.0
H -0.9 -1.3 -1.9
H 0.1 -1.0 -3.2
H -0.1 2.0 -0.5
H -1.6 1.4 -1.5

Transition state (Å), 73 kcal/mol above it:
C 0.1 0.5 2.8
O 0.8 0.3 1.6
C 0.1 -0.4 0.6
C 1.0 -0.5 -0.6
N 0.3 0.4 -1.6
N -0.6 -0.4 -2.4
C -0.7 1.1 -0.8
O -1.1 0.2 0.2
H -0.2 -0.5 3.2
H -0.8 1.0 2.6
H 0.7 1.0 3.5
H -0.1 -1.4 1.1
H 2.0 -0.1 -0.4
H 1.1 -1.5 -1.0
H -0.9 -1.3 -2.0
H -0.2 -0.6 -3.4
H -0.2 2.0 -0.4
H -1.4 0.3 -2.3

Product (Å), at 72 kcal/mol:
C 0.1 0.3 2.8
O 0.9 0.3 1.6
C 0.2 -0.4 0.6
C 1.0 -0.4 -0.7
N 0.2 0.5 -1.6
N -0.7 -0.4 -2.4
C -0.8 1.2 -0.8
O -1.1 0.1 0.2
H -0.1 -0.7 3.2
H -0.8 0.9 2.7
H 0.8 0.8 3.5
H -0.1 -1.5 1.0
H 1.9 0.1 -0.5
H 1.2 -1.4 -1.1
H -1.2 -0.9 -1.7
H -0.2 -0.9 -3.1
H -0.2 2.0 -0.2
H -1.3 0.3 -2.8

Bond lengths, start to saddle to product (Å; atoms in order): C7–H18 1.08, 1.79, 2.27; N6–H18 2.44, 1.09, 1.02